Calculated reactions (electronic energies, gas phase; relative to separate molecules; closed-shell steps only)

Start: O=C=C(C=O)C(=S)C=O
1. O=C=C=C(S)C=O.[C-]#[O+]; activation energy 190 ± 3 kJ/mol  (loss of carbon monoxide)
2. O=CC12SC1=COC2=O; activation energy 208 ± 9 kJ/mol
3. O=C1OC2OC=C1C2=S; activation energy 275 ± 3 kJ/mol
4. O=CC12SOC=C1C2=O; activation energy 283 ± 3 kJ/mol
5. O=[C-]C1=C2C3OC1O[S+]23; activation energy 294 ± 3 kJ/mol

Start: C=C1CC(N)O1.SC1=CCSC1
1. C[C@]1([C@H]2CSCC2=S)C[C@H](N)O1; activation energy 74 ± 4 kJ/mol  (addition)

Start: CC1CCC(=O)C(=N)S1
1. C=CCCC(=O)C(N)=S; activation energy 238 ± 3 kJ/mol
2. CC(S)CCC(=O)C#N; activation energy 268 ± 3 kJ/mol
3. C/C=C\CC(=O)C(N)=S; activation energy 277 ± 3 kJ/mol
4. C=CCCC(=O)C(=N)S; activation energy 286 ± 3 kJ/mol
5. CC(=S)CCC(O)=C=N; activation energy 288 ± 3 kJ/mol
6. CC1CC=C(O)C(=N)S1; activation energy 290 ± 3 kJ/mol  ([1,3] hydrogen shift)
7. C/C=C/CC(=O)C(=N)S; activation energy 306 ± 3 kJ/mol

Start: C/C=N\N=C\C
1. C[C@H]1N=N[C@H]1C; activation energy 206 ± 2 kJ/mol  (ring closure (ring of 4))
2. C=C/N=N\CC; activation energy 226 ± 2 kJ/mol  ([1,5] hydrogen shift)